Computed reactions, easiest found (gas phase, electronic energies; products apart; closed-shell steps only)

Reactant: N#CCC1CS1
Product: N#C/C=C/CS
Barrier: 2.54 ± 0.02 eV
Reaction energy: 0.09 ± 0.02 eV

Reactant: N#CCC1CS1
Product: N#CC/C=C\S
Barrier: 2.54 ± 0.09 eV
Reaction energy: 0.14 ± 0.02 eV

Reactant: N#CCC1CS1
Product: C=C(S)CC#N
Barrier: 2.61 ± 0.09 eV
Reaction energy: 0.10 ± 0.02 eV

Reactant: N#CCC1CS1
Product: C=C=NSC=C
Barrier: 3.17 ± 0.02 eV
Reaction energy: 1.67 ± 0.02 eV

---

Reactant: CC(=O)CC1CS1
Product: C=CCSC(C)=O
Barrier: 2.13 ± 0.02 eV
Reaction energy: -0.11 ± 0.02 eV

Reactant: CC(=O)CC1CS1
Product: CC(=O)/C=C/CS
Barrier: 2.39 ± 0.02 eV
Reaction energy: 0.09 ± 0.02 eV

Reactant: CC(=O)CC1CS1
Product: CC(=O)/C=C\CS
Barrier: 2.46 ± 0.02 eV
Reaction energy: 0.12 ± 0.02 eV

Reactant: CC(=O)CC1CS1
Product: CC(=O)C/C=C/S
Barrier: 2.53 ± 0.09 eV
Reaction energy: 0.15 ± 0.02 eV

Reactant: CC(=O)CC1CS1
Product: C=C(S)CC(C)=O
Barrier: 2.61 ± 0.09 eV
Reaction energy: 0.07 ± 0.02 eV

Reactant: CC(=O)CC1CS1
Product: C/C(O)=C/C1CS1
Barrier: 2.99 ± 0.02 eV
Reaction energy: 0.30 ± 0.02 eV

Reactant: CC(=O)CC1CS1
Product: C=C(O)CC1CS1
Barrier: 2.99 ± 0.02 eV
Reaction energy: 0.48 ± 0.02 eV

---

Reactant: ClC1CS1
Product: S=CCCl
Barrier: 2.21 ± 0.01 eV
Reaction energy: 0.02 ± 0.01 eV

Reactant: ClC1CS1
Product: S/C=C\Cl
Barrier: 2.30 ± 0.09 eV
Reaction energy: -0.06 ± 0.01 eV

Reactant: ClC1CS1
Product: C=C(S)Cl
Barrier: 2.56 ± 0.09 eV
Reaction energy: 0.07 ± 0.01 eV

Reactant: ClC1CS1
Product: C=CSCl
Barrier: 2.77 ± 0.09 eV
Reaction energy: 0.18 ± 0.01 eV

---

Reactant: O=[N+]([O-])C1CS1
Product: C=[S+]C=[N+]([O-])[O-]
Barrier: 2.28 ± 0.02 eV
Reaction energy: 1.36 ± 0.02 eV

Reactant: O=[N+]([O-])C1CS1
Product: O=NOCC=S
Barrier: 2.35 ± 0.02 eV
Reaction energy: 0.12 ± 0.02 eV

Reactant: O=[N+]([O-])C1CS1
Product: C=C(S)[N+](=O)[O-]
Barrier: 2.65 ± 0.09 eV
Reaction energy: 0.11 ± 0.02 eV

Reactant: O=[N+]([O-])C1CS1
Product: [O-]/[N+](O)=C1\CS1
Barrier: 2.76 ± 0.02 eV
Reaction energy: 1.13 ± 0.02 eV

Reactant: O=[N+]([O-])C1CS1
Product: C1=CS1.O=NO
Barrier: 2.90 ± 0.02 eV
Reaction energy: 2.11 ± 0.02 eV

---

Reactant: c1csc(C2CS2)c1
Product: S=CCc1cccs1
Barrier: 2.10 ± 0.02 eV
Reaction energy: 0.11 ± 0.02 eV

Reactant: c1csc(C2CS2)c1
Product: C=C(S)c1cccs1
Barrier: 2.63 ± 0.09 eV
Reaction energy: -0.02 ± 0.02 eV

Reactant: c1csc(C2CS2)c1
Product: S=C/C=C1\CC=CS1
Barrier: 3.03 ± 0.02 eV
Reaction energy: 0.56 ± 0.02 eV

---

Reactant: O=C(O)CC1CS1
Product: C=CCS.O=C=O
Barrier: 2.00 ± 0.02 eV
Reaction energy: -0.03 ± 0.02 eV

Reactant: O=C(O)CC1CS1
Product: O=C(O)/C=C/CS
Barrier: 2.42 ± 0.02 eV
Reaction energy: 0.08 ± 0.02 eV

Reactant: O=C(O)CC1CS1
Product: O=C(O)C/C=C\S
Barrier: 2.46 ± 0.09 eV
Reaction energy: 0.11 ± 0.02 eV

Reactant: O=C(O)CC1CS1
Product: C=C(S)CC(=O)O
Barrier: 2.62 ± 0.09 eV
Reaction energy: 0.10 ± 0.02 eV

Reactant: O=C(O)CC1CS1
Product: OC(O)=CC1CS1
Barrier: 3.30 ± 0.02 eV
Reaction energy: 0.92 ± 0.02 eV

Reactant: O=C(O)CC1CS1
Product: CC1CS1.O=C=O
Barrier: 3.39 ± 0.02 eV
Reaction energy: -0.25 ± 0.02 eV

---

Reactant: c1ccc(CC2CS2)cc1
Product: SC/C=C/c1ccccc1
Barrier: 2.46 ± 0.03 eV
Reaction energy: 0.04 ± 0.03 eV

Reactant: c1ccc(CC2CS2)cc1
Product: C=[S+][CH-]Cc1ccccc1
Barrier: 2.48 ± 0.03 eV
Reaction energy: 1.58 ± 0.03 eV

Reactant: c1ccc(CC2CS2)cc1
Product: S/C=C\Cc1ccccc1
Barrier: 2.50 ± 0.09 eV
Reaction energy: 0.14 ± 0.03 eV

Reactant: c1ccc(CC2CS2)cc1
Product: S/C=C/Cc1ccccc1
Barrier: 2.55 ± 0.09 eV
Reaction energy: 0.15 ± 0.03 eV

Reactant: c1ccc(CC2CS2)cc1
Product: C=C(S)Cc1ccccc1
Barrier: 2.63 ± 0.09 eV
Reaction energy: 0.05 ± 0.03 eV

Reactant: c1ccc(CC2CS2)cc1
Product: C=CSC1C=CC=CC1=C
Barrier: 2.79 ± 0.03 eV
Reaction energy: 1.53 ± 0.03 eV

Reactant: c1ccc(CC2CS2)cc1
Product: C1=C[C@H]2C(=CC1)C[C@H]1S[C@H]12
Barrier: 4.00 ± 0.03 eV
Reaction energy: 0.72 ± 0.03 eV

Reactant: c1ccc(CC2CS2)cc1
Product: C1=CC2(C=CC1)CC21CS1
Barrier: 4.16 ± 0.04 eV
Reaction energy: 1.99 ± 0.03 eV

---

Reactant: NC(=O)C1CS1
Product: N=C(O)C1CS1
Barrier: 2.07 ± 0.02 eV
Reaction energy: 0.55 ± 0.02 eV

Reactant: NC(=O)C1CS1
Product: C=[S+]/C=C(/N)[O-]
Barrier: 2.33 ± 0.02 eV
Reaction energy: 1.33 ± 0.02 eV

Reactant: NC(=O)C1CS1
Product: NC(=O)/C=C\S
Barrier: 2.40 ± 0.09 eV
Reaction energy: -0.04 ± 0.02 eV

Reactant: NC(=O)C1CS1
Product: C=C(S)C(N)=O
Barrier: 2.55 ± 0.09 eV
Reaction energy: 0.10 ± 0.02 eV

Reactant: NC(=O)C1CS1
Product: N/C(O)=C1/CS1
Barrier: 2.83 ± 0.02 eV
Reaction energy: 1.50 ± 0.02 eV

Reactant: NC(=O)C1CS1
Product: N/C(O)=C/C=S
Barrier: 2.90 ± 0.09 eV
Reaction energy: 0.09 ± 0.02 eV

Reactant: NC(=O)C1CS1
Product: C1CS1.N=C=O
Barrier: 3.61 ± 0.02 eV
Reaction energy: 0.80 ± 0.02 eV

---

Reactant: C[Si](C)(C)C1CS1
Product: C=CS[Si](C)(C)C
Barrier: 2.08 ± 0.09 eV
Reaction energy: -0.51 ± 0.02 eV

Reactant: C[Si](C)(C)C1CS1
Product: C[Si](C)(C)/C=C\S
Barrier: 2.43 ± 0.09 eV
Reaction energy: 0.15 ± 0.02 eV

Reactant: C[Si](C)(C)C1CS1
Product: C[Si](C)(C)/C=C/S
Barrier: 2.47 ± 0.09 eV
Reaction energy: 0.08 ± 0.02 eV

---

Reactant: SC1CS1
Product: S=CCS
Barrier: 1.51 ± 0.01 eV
Reaction energy: -0.01 ± 0.01 eV

Reactant: SC1CS1
Product: C=C(S)S
Barrier: 2.59 ± 0.09 eV
Reaction energy: -0.01 ± 0.01 eV

Reactant: SC1CS1
Product: CSC=S
Barrier: 3.09 ± 0.01 eV
Reaction energy: -0.38 ± 0.01 eV

---

Reactant: CC(C)C1CS1
Product: CC(C)/C=C\S
Barrier: 2.49 ± 0.09 eV
Reaction energy: 0.16 ± 0.02 eV

Reactant: CC(C)C1CS1
Product: CC(C)/C=C/S
Barrier: 2.55 ± 0.09 eV
Reaction energy: 0.18 ± 0.02 eV

Reactant: CC(C)C1CS1
Product: CC(C)=CCS
Barrier: 2.61 ± 0.02 eV
Reaction energy: 0.12 ± 0.02 eV

Reactant: CC(C)C1CS1
Product: C=C(S)C(C)C
Barrier: 2.64 ± 0.09 eV
Reaction energy: 0.14 ± 0.02 eV

Reactant: CC(C)C1CS1
Product: CC(C)CC=S
Barrier: 3.08 ± 0.09 eV
Reaction energy: 0.14 ± 0.02 eV

Reactant: CC(C)C1CS1
Product: C[C@H]1CS[C@H]1C
Barrier: 3.49 ± 0.02 eV
Reaction energy: 0.07 ± 0.02 eV

---

Reactant: NC1CS1
Product: N=CCS
Barrier: 1.22 ± 0.01 eV
Reaction energy: -0.01 ± 0.01 eV

Reactant: NC1CS1
Product: N/C=C/S
Barrier: 1.91 ± 0.01 eV
Reaction energy: 0.04 ± 0.01 eV

Reactant: NC1CS1
Product: NCC=S
Barrier: 1.93 ± 0.01 eV
Reaction energy: 0.22 ± 0.01 eV

Reactant: NC1CS1
Product: C=C(N)S
Barrier: 2.65 ± 0.09 eV
Reaction energy: -0.03 ± 0.01 eV